Calculated reaction energies (electronic energies, gas phase; reactants and products apart; closed-shell steps only; machine-learned potential, ±0.6 kcal/mol)

**C=CC(=S)[SiH2]CC=O**
- C1=C2[SiH2]CC(OC1)S2: energy change +12 kcal/mol
- C=CC1(S)OC=C[SiH2]1: energy change +5 kcal/mol
- C1=C2[SiH2]CC(C1)OS2: energy change +27 kcal/mol
- CC1OC=C[SiH2]C1=S: energy change -1 kcal/mol
- C/C=C1/[SiH2]CC(=O)S1: energy change -28 kcal/mol
- C=CC1=[SiH]CC(O)S1: energy change +13 kcal/mol
- C=C=C1[SiH2]CCOS1: energy change +21 kcal/mol

**COC(=N)C=O.NC1NOC1=O**
- COC(N)(C=O)OC1=C(N)NO1: energy change +27 kcal/mol
- CO/C(C=O)=N/[C@@]1(O)ON[C@H]1N: energy change +2 kcal/mol

**CN1OC1(N)Cl**
- CN1OC1=N.Cl: energy change +16 kcal/mol
- CN(N)C(=O)Cl: energy change -40 kcal/mol
- C=NC(N)(O)Cl: energy change -42 kcal/mol
- C[NH+]([O-])C(=N)Cl: energy change +14 kcal/mol
- CN(O)C(=N)Cl: energy change -10 kcal/mol

**CCCC(=O)SS**
- CCCC(=S)OS: energy change +28 kcal/mol
- C=C.C=C(O)SS: energy change +43 kcal/mol
- CC/C=C(\O)SS: energy change +16 kcal/mol

**BC=C=C(O)NB**
- B/C=C\C(=O)NB: energy change -29 kcal/mol
- BNC(O)C1=CB1: energy change -15 kcal/mol
- B1NC12C=C[BH2-][OH+]2: energy change -6 kcal/mol
- B/N=C1\C=C[BH2-][OH+]1: energy change -27 kcal/mol
- B/C=C/C(O)=N\B: energy change -21 kcal/mol
- BC=C=C=NB.O: energy change +25 kcal/mol

**C[C@@H](O)[C@@](C)(Cl)CF**
- C=C(CF)C(C)O.Cl: energy change +23 kcal/mol
- C/C(=C\F)C(C)O.Cl: energy change +20 kcal/mol
- C=CC(C)(Cl)CF.O: energy change +17 kcal/mol
- CC(Cl)CF.CC=O: energy change +16 kcal/mol
- C.CC(Cl)(C=O)CF: energy change +15 kcal/mol

**C1=CPCCC1.C1=NCCN1**
- C1=CC(C2NCCN2)PCC1: energy change -9 kcal/mol
- C1=NCCN1C1CCCPC1: energy change -21 kcal/mol
- C1=N[C@@H]([C@@H]2CCCPC2)NC1: energy change -20 kcal/mol
- C1=CC(N2CCNC2)PCC1: energy change +1 kcal/mol
- C1=N[C@@H]([C@H]2CCCPC2)CN1: energy change -26 kcal/mol

**NC1(N)OC1O.NCSC#CF**
- N[C@@H](SC#CF)[C@@H](O)C(N)(N)O: energy change -33 kcal/mol